Computed barriers and reaction energies (gas phase, electronic energies; products apart; machine-learned potential, ±0.03 eV)

CN[C@H](C)[C@@:1](NC)([OH:2])[F:3]>>CNC(C)[C:1](NC)=[O:2].[FH:3]
broken C1–F3, O2–H4; formed F3–H4
barrier 1.12 eV, reaction energy -0.16 eV

CN[C@H](C)[C@:1](F)([OH:2])[NH:3]C>>CNC(C)[C:1](F)=[O:2].C[NH2:3]
broken C1–N3, O2–H4; formed N3–H4
barrier 1.95 eV, reaction energy 0.43 eV

CN[C@H](C)[C@:1](F)([OH:2])[NH:3]C>>CNC(C)/[C:1](F)=[N:3]/C.[OH2:2]
broken C1–O2, N3–H4; formed O2–H4
barrier 2.73 eV, reaction energy 0.64 eV

CN[C@H:1](C)[C@@](O)(F)[NH:2]C>>CN[C-:1](C)C(O)(F)[NH2+:2]C
broken C1–H3; formed N2–H3
barrier 3.44 eV, reaction energy 2.96 eV

CN[C@H](C)[C@@:1](O)([F:2])[NH:3][CH3:4]>>CNC(C)[C:1](O)=[NH:3].[F:2][CH3:4]
broken C1–F2, N3–C4; formed F2–C4
barrier 4.26 eV, reaction energy 0.67 eV